Calculated reactions, lowest barriers found (gas phase, electronic energies; reactants and products apart; closed-shell steps only; from a machine-learned potential)

# C#C[C@@H](C)[C@H](O)CC
* C#C/C(C)=C\CC.O, Ea = 68.0 ± 0.3 kcal/mol; ΔE +10.0 ± 0.3 kcal/mol
* C=C1O[C@H](CC)[C@@H]1C, Ea = 81.4 ± 0.3 kcal/mol; ΔE -8.9 ± 0.3 kcal/mol
* C#CC(C)C=O.CC, Ea = 89.7 ± 0.3 kcal/mol; ΔE +15.8 ± 0.3 kcal/mol


# C=N[SiH2]COC
* C1OC[SiH2]1.C=N, Ea = 58.7 ± 0.4 kcal/mol; ΔE +37.6 ± 0.4 kcal/mol
* C=[NH+][SiH-]COC, Ea = 68.5 ± 0.4 kcal/mol; ΔE +30.4 ± 0.5 kcal/mol
* COCN1C[SiH2]1, Ea = 70.1 ± 0.5 kcal/mol; ΔE +17.1 ± 0.4 kcal/mol
* C#N.COC[SiH3], Ea = 72.2 ± 0.5 kcal/mol; ΔE +21.6 ± 0.4 kcal/mol
* CN1COC[SiH2]1, Ea = 76.8 ± 0.4 kcal/mol; ΔE -12.9 ± 0.4 kcal/mol
* [C-]#[N+][SiH2]COC.[H][H], Ea = 84.4 ± 0.4 kcal/mol; ΔE +19.5 ± 0.4 kcal/mol


# CNSN(C)CCCl
* C=CN(C)SNC.Cl, Ea = 55.4 ± 0.6 kcal/mol; ΔE +13.8 ± 0.6 kcal/mol
* CNSN(C)C(C)Cl, Ea = 62.5 ± 0.6 kcal/mol; ΔE -8.3 ± 0.6 kcal/mol
* CNS[NH+](C)C[CH-]Cl, Ea = 68.9 ± 0.6 kcal/mol; ΔE +67.7 ± 0.6 kcal/mol


# C=NC(=S)Cl.COc1nccnn1
* COC12N=CC=NN1CN=C(Cl)S2, Ea = 2.9 ± 0.9 kcal/mol; ΔE -18.6 ± 0.9 kcal/mol
* COC1=N[C@@H]2SC(Cl)=NC[C@@H]2N=N1, Ea = 20.5 ± 0.9 kcal/mol; ΔE -15.4 ± 0.9 kcal/mol
* CO[C@@]12N=C[C@@H](CN1C(=S)Cl)N=N2, Ea = 21.7 ± 0.9 kcal/mol; ΔE -5.9 ± 0.9 kcal/mol
* COC1=NC2C=NN1CN2C(=S)Cl, Ea = 22.3 ± 0.9 kcal/mol; ΔE -11.2 ± 0.9 kcal/mol
* C=N[C@@]1(Cl)S[C@@H]2C=NN1C(OC)=N2, Ea = 27.1 ± 0.9 kcal/mol; ΔE +3.6 ± 0.9 kcal/mol
* CO[C@@]12CN(C(=S)Cl)[C@@H](C=N1)N=N2, Ea = 28.0 ± 0.9 kcal/mol; ΔE -12.5 ± 0.9 kcal/mol
* COc1nncc(C/N=C(\S)Cl)n1, Ea = 30.6 ± 0.9 kcal/mol; ΔE -26.3 ± 0.9 kcal/mol
* C=N[C@@]1(Cl)SN2N=C[C@@H]1N=C2OC, Ea = 31.5 ± 0.9 kcal/mol; ΔE +5.4 ± 0.9 kcal/mol


# CO/C(O)=C(\Br)OC
* CO.COC(Br)=C=O, Ea = 47.4 ± 0.6 kcal/mol; ΔE +29.6 ± 0.6 kcal/mol
* COC(=O)C(Br)OC, Ea = 56.0 ± 0.6 kcal/mol; ΔE -27.5 ± 0.6 kcal/mol
* COC(C)(Br)C(=O)O, Ea = 69.1 ± 0.6 kcal/mol; ΔE -41.0 ± 0.6 kcal/mol
* COC(O)(Br)C(C)=O, Ea = 71.7 ± 0.6 kcal/mol; ΔE -34.3 ± 0.6 kcal/mol
* C=O.COC(Br)=C=O.[H][H], Ea = 80.4 ± 0.6 kcal/mol; ΔE +58.8 ± 0.6 kcal/mol


# NN1CC=CCC1O
* NNC/C=C\CC=O, Ea = 44.8 ± 0.6 kcal/mol; ΔE +16.1 ± 0.6 kcal/mol
* C=CCCN(N)C=O, Ea = 64.5 ± 0.6 kcal/mol; ΔE -1.6 ± 0.6 kcal/mol
* NN1C=CC=CC1.O, Ea = 71.7 ± 0.6 kcal/mol; ΔE +12.8 ± 0.6 kcal/mol
* NN1CC[C@@H]2C[C@H]1O2, Ea = 83.3 ± 0.6 kcal/mol; ΔE +16.3 ± 0.6 kcal/mol
* C/C=C\CN(N)C=O, Ea = 89.9 ± 0.6 kcal/mol; ΔE -2.2 ± 0.6 kcal/mol


# CO[C@@H](C)[C@@H](C)SC1=CC1
* C=CC(C)OC.S=C1CC1, Ea = 47.6 ± 0.7 kcal/mol; ΔE +10.1 ± 0.7 kcal/mol
* C/C=C(/C)OC.S=C1CC1, Ea = 48.1 ± 0.7 kcal/mol; ΔE +6.8 ± 0.7 kcal/mol
* COC1C[S+]([C-]2CC2)C1C, Ea = 58.0 ± 2.1 kcal/mol; ΔE +33.3 ± 0.7 kcal/mol


# CN(N)C(=O)CS
* CN(N)C1(O)CS1, Ea = 28.2 ± 0.5 kcal/mol; ΔE +22.6 ± 0.5 kcal/mol
* C/[N+]([NH-])=C(/O)CS, Ea = 32.6 ± 0.5 kcal/mol; ΔE +30.5 ± 0.5 kcal/mol
* CN(N)/C(O)=C/S, Ea = 55.0 ± 0.5 kcal/mol; ΔE +18.5 ± 0.5 kcal/mol
* C=NC(=O)CS.N, Ea = 70.9 ± 0.5 kcal/mol; ΔE +2.9 ± 0.5 kcal/mol